Easiest reactions found, calculated (electronic energies, gas phase; products apart; closed-shell steps only)

CCCC(C)=C=C(C)C(=O)Cl
1. C=CC.CC#CC(C)C(=O)Cl; ΔE = 30.6 ± 0.8 kcal/mol, barrier 61.0 ± 0.8 kcal/mol  (loss of propene)
2. CC/C=C(C)/C=C(/C)C(=O)Cl; ΔE = -7.0 ± 0.8 kcal/mol, barrier 63.6 ± 0.8 kcal/mol  ([1,3] hydrogen shift)
3. C=C(/C=C(/C)C(=O)Cl)CCC; ΔE = -5.0 ± 0.8 kcal/mol, barrier 67.2 ± 0.8 kcal/mol  ([1,3] hydrogen shift)
4. CC#C/C(C)=C/CC.O=CCl; ΔE = 32.1 ± 0.8 kcal/mol, barrier 73.9 ± 0.8 kcal/mol

---

CC[C@]1(SNC)C[C@@H]1O
1. CCC1([NH+](C)[S-])CC1O; ΔE = 14.4 ± 0.7 kcal/mol, barrier 66.7 ± 2.1 kcal/mol  ([1,2] shift of a group)
2. CCC(C)(C=O)SNC; ΔE = -19.4 ± 0.6 kcal/mol, barrier 72.7 ± 0.6 kcal/mol
3. CCC1(SNC)C=C1.O; ΔE = 37.0 ± 0.7 kcal/mol, barrier 82.7 ± 0.6 kcal/mol  (loss of water)

---

C=C=C(C)/C(C=N)=C\N
1. C=CC(C)=C(C=N)C=N; ΔE = -8.4 ± 0.7 kcal/mol, barrier 24.5 ± 0.6 kcal/mol  ([1,5] hydrogen shift)

---

C=NC(=C)C(C)OC
1. COC(C)C1=NCC1; ΔE = 1.6 ± 0.6 kcal/mol, barrier 37.3 ± 0.6 kcal/mol  (ring closure (ring of 4))
2. C=N/C(C)=C\C.C=O; ΔE = 8.6 ± 0.6 kcal/mol, barrier 49.7 ± 0.6 kcal/mol  (loss of formaldehyde)
3. C/N=C1/CC1(C)OC; ΔE = 20.1 ± 0.6 kcal/mol, barrier 60.7 ± 0.6 kcal/mol
4. C=C=NC.C=COC; ΔE = 28.6 ± 0.6 kcal/mol, barrier 69.1 ± 0.6 kcal/mol